Calculated reactions, lowest barriers found (electronic energies, gas phase; reactants and products apart; closed-shell steps only; machine-learned potential)

# Nc1ccccc1.O/C=C/F
* NC1=CC=C[C@H]([C@@H](F)C=O)C1, ΔE = -25 ± 3 kJ/mol, activation energy 159 ± 3 kJ/mol
* NC1=CC=C[C@H]([C@H](F)C=O)C1, ΔE = -22 ± 3 kJ/mol, activation energy 162 ± 3 kJ/mol
* NC1=CC[C@H]([C@H](F)C=O)C=C1, ΔE = -14 ± 3 kJ/mol, activation energy 177 ± 3 kJ/mol

# CC(F)(OO)OCNN
* C=[NH+][NH-].CC(O)(F)OO, ΔE = 110 ± 3 kJ/mol, activation energy 138 ± 3 kJ/mol
* C=C(F)OCNN.OO, ΔE = 132 ± 3 kJ/mol, activation energy 280 ± 3 kJ/mol

# CS(=O)(=O)/C=C/O.O=[O+][O-]
* CS(=O)(=O)[C@H]1OOO[C@@H]1O, ΔE = -225 ± 3 kJ/mol, activation energy 19 ± 3 kJ/mol
* CS(=O)(=O)/C(=C/O)OOO, ΔE = -188 ± 3 kJ/mol, activation energy 136 ± 9 kJ/mol

# C[C@H]1SC[C@H]1CN
* C/C=C\CN.C=S, ΔE = 133 ± 2 kJ/mol, activation energy 237 ± 9 kJ/mol
* C=C1CSC1C.N, ΔE = 59 ± 2 kJ/mol, activation energy 306 ± 2 kJ/mol
* C[C@H]1SCC[C@@H]1N, ΔE = -73 ± 2 kJ/mol, activation energy 438 ± 2 kJ/mol

# NC/C=C\O.O
* NCCC(O)O, ΔE = -75 ± 2 kJ/mol, activation energy 212 ± 2 kJ/mol
* NCC(O)CO, ΔE = -37 ± 2 kJ/mol, activation energy 270 ± 2 kJ/mol

# Cl.O=C/C=C\O
* O/C=C\C(O)Cl, ΔE = -42 ± 2 kJ/mol, activation energy 46 ± 2 kJ/mol
* O=CCC(O)Cl, ΔE = -72 ± 2 kJ/mol, activation energy 80 ± 2 kJ/mol
* O=CC(Cl)CO, ΔE = -51 ± 2 kJ/mol, activation energy 194 ± 2 kJ/mol